Lowest calculated barriers found (electronic energies, gas phase; reactants and products apart; from a machine-learned potential)

From BO.O=C(O)C1=CC1

| product | reaction energy (kcal/mol) | barrier (kcal/mol) | kind |
|---|---|---|---|
| O=C(O)[C@@H]1C[C@H]1BO | -68.0 ± 0.6 | 10.5 ± 0.6 | addition |
| OBOC(O)=C1CC1 | -53.1 ± 0.6 | 15.4 ± 0.6 | addition |
| OBOC(O)C1=CC1 | -35.9 ± 0.6 | 16.6 ± 0.6 | addition |
| BOC(O)(O)C1=CC1 | 5.3 ± 0.6 | 39.7 ± 0.6 | addition |
| BOC1(C(=O)O)CC1 | -40.8 ± 0.6 | 48.2 ± 0.6 | addition |


From NC1=C2CP2CC1

| product | reaction energy (kcal/mol) | barrier (kcal/mol) | kind |
|---|---|---|---|
| C=C1P2CCC12N | -8.0 ± 0.5 | 15.5 ± 2.1 | [1,3] shift of a group |
| N=C1CCP2CC12 | -36.1 ± 0.5 | 33.2 ± 0.5 | [1,3] hydrogen shift |
| NC1=C=CPCC1 | 0.8 ± 0.5 | 51.0 ± 0.6 |  |
| NC1=CC=PCC1 | -37.0 ± 0.5 | 57.5 ± 2.1 |  |


From C/C=C(\C)SC(C)=S

| product | reaction energy (kcal/mol) | barrier (kcal/mol) | kind |
|---|---|---|---|
| CC(=S)C(C)C(C)=S | 3.0 ± 0.6 | 47.0 ± 0.6 | [1,3] shift of a group |
| C=C[C@@]1(C)S[C@@]1(C)S | 9.3 ± 0.6 | 51.1 ± 0.6 |  |
| CC#CC.CC(=S)S | 34.4 ± 0.6 | 56.8 ± 0.6 |  |
| C=C=CC.CC(=S)S | 38.5 ± 0.6 | 60.1 ± 0.6 |  |
| C=C=S.CCC(C)=S | 30.9 ± 0.6 | 63.8 ± 0.6 |  |
| C=C1S[C@@H](C)S[C@@H]1C | -7.9 ± 0.6 | 64.1 ± 0.6 |  |